Loss of methanethiol: 6 computed examples (gas phase, electronic energies; products apart; closed-shell steps only)

barrier, reaction energy in kJ/mol
CSN/C=C(/C)S | CC(=S)C=N.CS | 154 ± 2 | +39 ± 2
COC(C)(C=O)SC | COC(C)=C=O.CS | 273 ± 9 | +141 ± 2
CSC(C)(N)CC(=O)C[SiH3] | CC(=N)CC(=O)C[SiH3].CS | 284 ± 9 | +72 ± 3
CS[C@@H](CN)[C@@H](C)S | C/C(S)=C/CN.CS | 311 ± 2 | +86 ± 2
CS[C@@H](CN)[C@@H](C)S | CC(S)CC=N.CS | 319 ± 2 | +74 ± 2
C=C1CCC(SC)CS1 | C=C1CCC=CS1.CS | 323 ± 3 | +91 ± 3